Loss of acetic acid: 4 computed examples (gas phase, electronic energies; closed-shell steps only; ±2 kJ/mol)

(barrier; kJ/mol)
CC(=O)O[S+](C)CC(=O)O | C/[S+]=C\C(=O)O.CC(=O)O | 140
C/C=C(/C)CC(C)(O)O | C=C(C)CC.CC(=O)O | 184
CC(=O)O[C@H]1O[C@H]1CC#N | CC(=O)O.N#C/C=C\C=O | 230
C/C=C(/C)CC(C)(O)O | CC(=O)O.CC=C(C)C | 332